Lowest calculated barriers found (gas phase, no zero-point energy; products apart; ±0.7 kcal/mol)

reaction, barrier, reaction energy (kcal/mol)
CCC(C)(C)/C(CCl)=N/C>>C=NC(=C)C(C)(C)CC.Cl,54.4,15.3